Easiest computed reactions found for CCCN=C=S, by partner (gas phase, no zero-point energy; relative to the pair in contact; products in contact; from a machine-learned potential, ±0.6 kcal/mol)

| partner | products | barrier (kcal/mol) | reaction energy (kcal/mol) |
|---|---|---|---|
| acetaldehyde enolate | C=CO/C([S-])=N\CCC | 7 | -7 |
| methoxide | CC/C=N\[C-]=S.CO | 3 | 1 |
| cyanide | CCC/N=C(/[S-])C#N | 12 | -12 |
| borohydride | B.CCC/N=C/[S-] | 14 | 10 |
| fluoride | CCC/N=C(\F)[S-] | 9 | -8 |